Calculated reaction energies (gas phase, no zero-point energy; relative to separate molecules; ±0.8 kcal/mol)

CO/[CH:3]=N/C=[CH2:2].S[C@H]1C[C@H]1[SiH3:1] → CO[CH2:3]/N=C/[CH2:2][SiH2:1][C@@H]1C[C@@H]1S (addition): broken Si1–H4; formed Si1–C2, H4–C3; ΔE = -19.7 kcal/mol


CCc1c[cH:1]n(Cl)[n:2]1.CSC(Br)=[C:4]=[CH2:3] → CCC1=C[CH:1]2N(Cl)[N:2]1[CH2:3]/[C:4]2=C(\Br)SC ([4+2] cycloaddition): formed C1–C4, N2–C3; ΔE = -12.0 kcal/mol

CCc1nn(Cl)[cH:2][cH:1]1.CS[C:4](Br)=C=[CH2:3] → CCC1=NN(Cl)[CH2:2][C@@H:1]1[C@@:4](Br)(C#[CH:3])SC (addition): broken C3–H5; formed C1–C4, C2–H5; ΔE = -2.3 kcal/mol


CCC(N(N)[NH2:2])=[C:1](C)C → CC/C(=[N+](\N)[NH-:2])[CH:1](C)C ([1,4] hydrogen shift): broken N2–H3; formed C1–H3; ΔE = 7.5 kcal/mol

CCC(N(N)[NH2:2])=[C:1](C)C → CC/C(=[N+](/N)[NH-:2])[CH:1](C)C ([1,4] hydrogen shift): broken N2–H3; formed C1–H3; ΔE = 9.2 kcal/mol


C1CC1[CH:2]=[NH:1].OP1CC(=[O:3])[CH2:4]1 → OP1CC([O:3][CH:2](C2CC2)[NH2:1])=[CH:4]1 (addition): broken C4–H5; formed N1–H5, C2–O3; ΔE = -8.3 kcal/mol

C1CC1[CH:2]=[NH:1].O=C1C[P:3](O)[CH2:4]1 → O=C1C[P:3](O)[CH:2](C2CC2)[NH:1][CH2:4]1 (two become one): broken P3–C4; formed N1–C4, C2–P3; ΔE = -26.4 kcal/mol